Loss of carbon monoxide, calculated reaction energy (electronic energies, gas phase; products apart, ions in contact; from a machine-learned potential)

reaction energy in kcal/mol
- C/[O+]=C/C=O → C=[O+]C.[C-]#[O+]: -10.1 ± 0.2
- CSC[Si](C)(C)C(=O)O → CSC[Si](C)(C)O.[C-]#[O+]: -16.3 ± 0.6
- CC(Cl)(C=O)C(Br)=C=O → C/C(Cl)=C(/Br)C=O.[C-]#[O+]: -4.3 ± 0.6
- C/C=C(/C=C/C)OC(=O)C=O → C/C=C(/C=C/C)OC=O.[C-]#[O+]: -3.0 ± 0.4
- C[Si]12OCN(NSS1)OC2=O → C[Si]12OCN(NSS1)O2.[C-]#[O+]: -18.7 ± 0.8
- C[C@H]1NCO[C@@]12CSC2=O → C[C@H]1NCO[C@@]12CS2.[C-]#[O+]: 16.5 ± 0.7